Loss of hydrogen sulfide, calculated (electronic energies, gas phase; products apart; closed-shell steps only; machine-learned potential)

barrier, reaction energy in kcal/mol
OC1(S)C=CNCS1 | O=C1C=CNCS1.S | 31.4 ± 0.6 | -2.3 ± 0.6
C=C(C(=O)O)C(C)(N)S | C=C(C(C)=N)C(=O)O.S | 37.7 ± 0.6 | 13.4 ± 0.6
CCC(S)NC#CNC | CC/C=N\C#CNC.S | 44.2 ± 0.6 | 15.6 ± 0.6
CC(C)(C)CC(=O)/C=C(/O)S | CC(C)(C)CC(=O)C=C=O.S | 46.9 ± 0.8 | 14.6 ± 0.8
O=C(/C=C(\O)S)Cc1ccco1 | O=C=CC(=O)Cc1ccco1.S | 61.9 ± 0.8 | 21.3 ± 0.8
C=C(CN)C(=C)C(C)S | C=CC(=C)C(=C)CN.S | 65.1 ± 2.1 | 20.1 ± 0.6
CCC[C@@H](S)[C@H](C)CN | CC/C=C/C(C)CN.S | 66.0 ± 0.6 | 20.6 ± 0.6
CC(NS)C(O)O | CC(=N)C(O)O.S | 68.7 ± 2.1 | 1.2 ± 0.5
C=C(N)S | C#CN.S | 75.2 ± 0.3 | 39.9 ± 0.3
C[C@@H]1C[C@@]12C[C@]2(C)S | C=C1C[C@@]12C[C@H]2C.S | 76.3 ± 0.7 | 33.0 ± 0.6
CCOCCC(S)CO | CCOCC/C=C\O.S | 76.8 ± 0.7 | 19.3 ± 0.6
CC/C(Cl)=C(\S)CS | CCC(Cl)=C=CS.S | 87.7 ± 0.6 | 35.9 ± 0.6